[1,5] shift of a group: 6 computed examples (gas phase, electronic energies)

barrier in kcal/mol
COC1C=CC=C1C>>COC1(C)C=CC=C1  42.6 ± 0.3
CO/C(N)=C(/C)N=N>>CN/N=C(/C)C(N)=O  50.5 ± 0.6
FC/C=C/C=[O+]\[B-](F)(F)F>>FCC(F)/C=C\OB(F)F  28.3 ± 0.7
S=C1N=C2CC(O1)SCO2>>O=C1CC2OC(=N1)SCS2  29.0 ± 0.7
CNC/C(Cl)=C\N=N>>C=C(Cl)/C=N\NNC  47.3 ± 0.6
CC#C/C=C(/C)NS>>CC(=N)C=C=C(C)S  45.5 ± 2.1